Computed reactant, transition state and product (gas phase, no zero-point energy; machine-learned potential, ±0.6 kcal/mol)

C=C(N)C(=O)C(N)CBr → N=C1C[C@@]1(O)[C@H](N)CBr

18
reactant, positions in Å
C -1.100 1.769 -0.285
C -0.416 1.205 0.726
N 0.019 1.866 1.855
C -0.051 -0.246 0.727
O 0.313 -0.765 1.762
C -0.144 -1.070 -0.562
N -0.022 -2.494 -0.349
C 0.888 -0.608 -1.580
Br 2.704 -0.839 -0.917
H -1.387 1.201 -1.153
H -1.392 2.809 -0.251
H -0.470 2.709 2.094
H 0.212 1.253 2.631
H -1.120 -0.879 -1.017
H -0.742 -2.805 0.289
H 0.857 -2.682 0.116
H 0.817 -1.216 -2.476
H 0.796 0.447 -1.813

18
transition state, 54.0 kcal/mol above the reactant
C -1.326 1.579 -0.037
C -0.072 1.433 0.617
N 0.553 2.040 1.568
C -0.189 0.002 0.584
O -0.087 -0.601 1.764
C -0.182 -0.949 -0.618
N -0.071 -2.348 -0.271
C 0.938 -0.565 -1.571
Br 2.677 -0.716 -0.715
H -1.487 1.191 -1.029
H -2.091 2.214 0.391
H 0.242 3.004 1.647
H 0.201 0.099 2.379
H -1.108 -0.834 -1.180
H -0.832 -2.620 0.337
H 0.785 -2.505 0.246
H 0.953 -1.240 -2.420
H 0.857 0.468 -1.894

18
product, 37.6 kcal/mol relative to the reactant
C -0.707 1.618 0.053
C 0.294 1.085 0.995
N 1.145 1.235 1.913
C -0.634 0.112 0.432
O -1.626 -0.362 1.310
C -0.289 -0.968 -0.582
N 0.446 -2.080 -0.002
C 0.390 -0.509 -1.853
Br 2.186 0.194 -1.564
H -0.383 1.904 -0.938
H -1.531 2.186 0.466
H 1.397 2.219 2.005
H -1.274 -0.330 2.202
H -1.258 -1.359 -0.910
H -0.082 -2.468 0.767
H 1.325 -1.745 0.375
H 0.522 -1.356 -2.515
H -0.161 0.279 -2.356

Changing bonds at start, saddle and product (Å; atoms numbered as listed): N3–H13 1.01, 2.13, 2.90; C1–C4 2.49, 2.04, 1.55; O5–H13 2.20, 0.98, 0.96